Lowest calculated barriers found (gas phase, electronic energies; relative to separate molecules; ±0.04 eV)

{
 "reactant": "O.O=S(=O)(Cl)Cc1ccccc1",
 "reactions_ev": [
  {
   "product": "O=S(O)(O)(Cl)Cc1ccccc1",
   "reaction_energy": 1.44,
   "barrier": 1.93,
   "type": "addition"
  },
  {
   "product": "O=S(=O)(Cl)CC1=CC(O)CC=C1",
   "reaction_energy": 0.94,
   "barrier": 3.12,
   "type": "addition"
  },
  {
   "product": "O=S(=O)(Cl)CC1=CC=CC(O)C1",
   "reaction_energy": 0.9,
   "barrier": 3.16,
   "type": "addition"
  },
  {
   "product": "O=S(=O)(Cl)CC1(O)C=CC=CC1",
   "reaction_energy": 0.89,
   "barrier": 3.34,
   "type": "addition"
  }
 ]
}